Calculated relative energies of isomers, kcal/mol (electronic energies, gas phase; best shapes found; machine-learned potential)

| isomer | energy |
|---|---|
| N/C=C1/COC(=O)C1 | 0.0 |
| N/C=C(/C=O)CC=O | 7.9 ± 0.6 |
| C=C(C=N)COC=O | 20.0 ± 0.6 |
| N/C=C1\C=C(O)OC1 | 20.5 ± 0.6 |
| N/C=C(\C=C=O)CO | 27.4 ± 0.6 |
| N=C[C@@]12CO[C@]1(O)C2 | 55.8 ± 0.6 |

| isomer | energy |
|---|---|
| C=CC/C(O)=C/C(=O)CO | 0.0 |
| O=C1COC(O)(C2CC2)C1 | 4.5 ± 0.4 |
| O=C(/C=C(\O)C1CC1)CO | 4.8 ± 0.4 |
| O=C(/C=C(\O)CO)C1CC1 | 6.6 ± 0.4 |

| isomer | energy |
|---|---|
| O=C(O)C/C(O)=C/C(=O)c1ccco1 | 0.0 |
| O=C(O)CC(=O)/C=C(\O)c1ccco1 | 0.2 ± 0.6 |
| O=C(O)CC(=O)CC(=O)c1ccco1 | 3.9 ± 0.6 |
| O=C1CC(=O)OC(O)(c2ccco2)C1 | 6.1 ± 0.6 |

| isomer | energy |
|---|---|
| N#Cc1ccc(CC(=O)CC=O)cc1 | 0.0 |
| N#Cc1ccc(CC(=O)/C=C/O)cc1 | 2.9 ± 1.0 |
| C=C1C=CC(C#N)=C[C@@H]1[C@H](O)C=C=O | 43.8 ± 1.0 |
| N#CC1=CCC2=CC1C(O)=CC(=O)C2 | 43.8 ± 1.0 |

| isomer | energy |
|---|---|
| C=C(/C=C/OCC)NC | 0.0 |
| C=C(/C=N/C)COCC | 1.0 ± 0.6 |
| C=N/C(C)=C\COCC | 4.5 ± 0.6 |
| CCOC/C=C\C=N/C | 8.3 ± 0.6 |
| CCOCC1C/C1=N\C | 23.5 ± 0.6 |

| isomer | energy |
|---|---|
| CC[C@@](C)(O)[C@H]1C=NC[C@H]1Cl | 0.0 |
| C=NC/C(=C/Cl)C(C)(O)CC | 19.6 ± 0.8 |
| CCC1(C)ON(C)C/C1=C/Cl | 41.9 ± 0.8 |